Substituent effects on [R]C(CN)CC(C)C, computed (gas phase, no zero-point energy; products apart; closed-shell steps only; lowest routes found; ±0.7 kcal/mol)

R = methyl: CC(C)CC(C)CN → C=N.CCCC(C)C

| R | barrier (kcal/mol) | reaction energy (kcal/mol) |
|---|---|---|
| isopropyl | 102.8 | 19.3 |
| isopropenyl | 103.3 | 23.4 |
| methyl | 104.0 | 22.0 |
| aminomethyl | 105.3 | 22.5 |
| H | 105.6 | 21.0 |
| methoxycarbonyl | 106.8 | 23.3 |